Loss of water, calculated barrier (gas phase, electronic energies; closed-shell steps only)

barrier in kcal/mol
NC(O)(C=O)NO → N=C(C=O)NO.O: 54.5 ± 0.5
CC[C@H]([C@@H](N)O)[C@H](O)P → CC[C@@H](C=P)[C@@H](N)O.O: 55.1 ± 0.6
CC(=S)CC(N)(O)CN → CC(=S)CC(=N)CN.O: 56.8 ± 0.6
C[C@H]1NN[C@@]1(O)NN → CC1=C(NN)NN1.O: 57.4 ± 0.6
CC[C@H](C)[C@@H](O)CBr → CC/C(C)=C\CBr.O: 75.2 ± 0.6
C=C[C@]1(O)SC[SiH2]C(=C)[C@H]1C → C=C=C1SC[SiH2]C(=C)C1C.O: 79.2 ± 0.8
CCC(O)=S → CC=C=S.O: 81.2 ± 0.4
COC[C@H](O)[C@@H](O)C=O → COC/C(O)=C\C=O.O: 83.1 ± 0.4
O=C[C@H](O)[C@H](O)Oc1ccccc1 → O.O=C/C=C(\O)Oc1ccccc1: 84.0 ± 0.5